Easiest reactions found, calculated (gas phase, electronic energies; reactants and products apart; closed-shell steps only; machine-learned potential)

COB(C)OC(N)Br
* CO[B-](C)(Br)OC=[NH2+], barrier 19.3 ± 0.6 kcal/mol; reaction energy -3.3 ± 0.6 kcal/mol  ([1,3] shift of a group)
* COB(C)O.N=CBr, barrier 66.1 ± 0.6 kcal/mol; reaction energy 16.5 ± 0.6 kcal/mol


CO[C@H]1N[C@H]1N.C[C@@H]1C[C@H](F)O1
* COC1C(N)[NH+]1C(C)CC([O-])F, barrier 54.3 ± 0.9 kcal/mol; reaction energy 8.3 ± 0.8 kcal/mol


C#C/C=N\C1=C(O)COCS1
* OC12C=C=CN=C1SCOC2, barrier 37.9 ± 0.8 kcal/mol; reaction energy 14.5 ± 0.8 kcal/mol  (ring closure (ring of 6))


O=C(F)S
* F.O=C=S, barrier 35.7 ± 0.3 kcal/mol; reaction energy -10.1 ± 0.3 kcal/mol  (loss of hydrogen fluoride)
* OC(F)=S, barrier 38.7 ± 0.3 kcal/mol; reaction energy 8.4 ± 0.3 kcal/mol  ([1,3] hydrogen shift)
* O=CSF, barrier 57.5 ± 0.3 kcal/mol; reaction energy 28.8 ± 0.3 kcal/mol
* FS.[C-]#[O+], barrier 80.2 ± 0.3 kcal/mol; reaction energy 34.6 ± 0.3 kcal/mol  (loss of carbon monoxide)


CC1(C)COC=NO1
* C=C(C)CO/C=N\O, barrier 70.2 ± 0.6 kcal/mol; reaction energy 18.4 ± 0.6 kcal/mol
* CCC1(C)OC=NO1, barrier 71.4 ± 0.6 kcal/mol; reaction energy -7.7 ± 0.6 kcal/mol
* C=C(C)COCN=O, barrier 71.9 ± 0.6 kcal/mol; reaction energy 35.9 ± 0.6 kcal/mol
* CC(C)=COCN=O, barrier 91.1 ± 0.6 kcal/mol; reaction energy 32.5 ± 0.6 kcal/mol
* CC1(C)COC(=N)O1, barrier 92.6 ± 0.7 kcal/mol; reaction energy -41.8 ± 0.6 kcal/mol


CN(C)PBr
* CN=[PH](C)Br, barrier 85.5 ± 2.0 kcal/mol; reaction energy 9.1 ± 0.3 kcal/mol  ([1,2] shift of a group)